Hydrogen shift, calculated barrier and reaction energy (gas phase, no zero-point energy; closed-shell steps only)

barrier, reaction energy in kJ/mol
- C#CC1=[O+][BH2-]C(C)(CC)O1 → C#C[C@H]1OB[C@](C)(CC)O1: 165 ± 3, -60 ± 3
- C/C=C1/BCNC1 → C/C=C1/[BH2-]C[NH+]=C1: 196 ± 2, 45 ± 2
- CC1CC=C(/N=C/S)O[SiH2]1 → CC1CC/C(=N/C=[SH+])O[SiH-]1: 222 ± 3, 169 ± 9
- O=C1CCNC1(F)F → [O-]C1=CC[NH2+]C1(F)F: 277 ± 2, 186 ± 2
- CCN1OCC(Cl)=C1C → CC[NH+]1OC=C(Cl)[C-]1C: 285 ± 3, 224 ± 3
- C/C=C1\CON(C)C1 → C/C=C1\[CH-]O[NH+](C)C1: 289 ± 2, 265 ± 2